Calculated relative energies of isomers, kJ/mol (gas phase, no zero-point energy; best shapes found; ±3 kJ/mol)

CC(=O)C/C=C\C=S < CC12CC=CC1S2=O < C[C@@]12CC=C[C@@H]1SO2 < CC1(OS)C=CC=C1
0, 38, 54, 82

---

C=CC#CC(=O)CSC < CSCC12C=C1C=CO2 ≈ CS/C=C1/C#CCCO1 < C=C1C#CC(SC)CO1 < CSCC1C#CC=CO1 < CSCC1=C=C=CCO1
0, 158, 158, 169, 180, 222

---

C[C@@H]1CCN[C@@]1(O)CS < C[C@@H]1CCN[C@@H](S)[C@@H]1O < CC(CCN)C(=O)CS < CC(CCN)/C(O)=C/S < C[C@@H]1CC[NH2+][C@H](S)[C-]1O
0, 8, 20, 53, 299

---

C[C@@H](Cl)[C@@H](O)F < OC(F)CCCl < C[C@H](F)[C@H](O)Cl
0, 6, 22